Loss of hydrogen sulfide, calculated (gas phase, electronic energies; products apart; closed-shell steps only; from a machine-learned potential)

(reaction energy, barrier; eV)
C=NC(C)(C)NCS>>C=NC(C)(C)N=C.S  0.74 ± 0.02  1.68 ± 0.02
C/C=C(/C)N(S)[SiH](C)CC>>C=C/C(C)=N/[SiH](C)CC.S  0.37 ± 0.03  2.17 ± 0.09
NC1=C[C@H]2[C@]1(F)[C@@]2(O)S>>NC1=C[C@@H]2C(=O)[C@]12F.S  0.81 ± 0.03  2.19 ± 0.03
CNCC(=S)CC(N)(S)Br>>CNCC(=S)CC(=N)Br.S  0.67 ± 0.03  2.22 ± 0.03
CCC(F)(S)NSC#N>>CC/C(F)=N\SC#N.S  0.59 ± 0.03  2.39 ± 0.03
CCCC(S)(CC)CC>>CCC=C(CC)CC.S  0.82 ± 0.03  2.66 ± 0.03
C[C@H](O)[C@@H](C)C(C)(C)S>>C=C(C)[C@H](C)[C@H](C)O.S  0.76 ± 0.03  2.69 ± 0.03
CC[C@H](S)C#C[C@H](C)N>>CCC=C=C=C(C)N.S  0.86 ± 0.03  2.82 ± 0.03
CC(NCN(C)C)C(=S)S>>CC1C(=S)N1CN(C)C.S  1.62 ± 0.03  2.90 ± 0.03
C=C[C@H](C[C@@H](S)Br)OC>>C=CC(/C=C/Br)OC.S  1.02 ± 0.03  3.34 ± 0.09